Calculated reactions, lowest barriers found (electronic energies, gas phase; relative to the pair in contact; products in contact; machine-learned potential)

From O=S(=O)(Cl)C[SiH3].[Br-]
* O=S(=O)(Br)C[SiH3].[Cl-], activation energy 18.7 ± 0.5 kcal/mol, ΔE 4.6 ± 0.6 kcal/mol  (substitution at sulfur)
* O=S([O-])Cl.[SiH3]CBr, activation energy 19.6 ± 0.5 kcal/mol, ΔE -1.7 ± 0.5 kcal/mol  (substitution at carbon)
* O=S([O-])(Br)=C[SiH2]Cl.[H][H], activation energy 40.8 ± 0.5 kcal/mol, ΔE 5.2 ± 0.5 kcal/mol

From CP(C)CS(=O)(=O)Cl.[Br-]
* CP(C)CS(=O)(=O)Br.[Cl-], activation energy 21.9 ± 0.7 kcal/mol, ΔE 9.2 ± 0.7 kcal/mol  (substitution at sulfur)
* CP(C)CBr.O=S([O-])Cl, activation energy 23.8 ± 0.6 kcal/mol, ΔE -3.4 ± 0.8 kcal/mol  (substitution at carbon)
* CP(C)C=S(=O)=O.Cl.[Br-], activation energy 48.4 ± 0.6 kcal/mol, ΔE 21.4 ± 0.6 kcal/mol  (loss of hydrogen chloride)
* C=PC.CBr.O=S([O-])Cl, activation energy 87.8 ± 2.1 kcal/mol, ΔE 22.1 ± 0.8 kcal/mol  (loss of bromomethane)

From O=S(=O)(Cl)CB(O)O.[Br-]
* O=S=O.OB(O)CBr.[Cl-], activation energy 24.4 ± 0.6 kcal/mol, ΔE -2.5 ± 0.7 kcal/mol  (loss of chloride)